Easiest reactions found, calculated (gas phase, electronic energies; relative to separate molecules; products apart, ions in contact; closed-shell steps only)

Reactant: C/C(=[NH+]/C(C)Br)OC(C)(C)C
Product: CC(=O)/[NH+]=C\CBr.CC(C)C
Barrier: 52.8 ± 0.8 kcal/mol
Reaction energy: 31.3 ± 0.8 kcal/mol

Reactant: C/C(=[NH+]/C(C)Br)OC(C)(C)C
Product: Br.C/C=N/C(C)=[O+]\C(C)(C)C
Barrier: 65.1 ± 0.8 kcal/mol
Reaction energy: 23.4 ± 0.8 kcal/mol

Reactant: C/C(=[NH+]/C(C)Br)OC(C)(C)C
Product: C=C(NC(C)Br)[OH+]C(C)(C)C
Barrier: 76.7 ± 0.8 kcal/mol
Reaction energy: 37.4 ± 0.8 kcal/mol

Reactant: C/C(=[NH+]/C(C)Br)OC(C)(C)C
Product: CNC(C)Br.C[C+](C)C.[C-]#[O+]
Barrier: 119.1 ± 0.8 kcal/mol
Reaction energy: 51.1 ± 0.8 kcal/mol

Reactant: C/C(=[NH+]/C(C)Br)OC(C)(C)C
Product: C/C=[O+]\C(C)(C)C.CC(=N)Br
Barrier: 133.6 ± 0.8 kcal/mol
Reaction energy: 38.2 ± 0.8 kcal/mol

Reactant: NSC(=O)C(S)C(O)O
Product: NS[C@]1(O)S[C@H]1C(O)O
Barrier: 32.1 ± 0.6 kcal/mol
Reaction energy: 17.9 ± 0.6 kcal/mol

Reactant: NSC(=O)C(S)C(O)O
Product: NS/C(O)=C/S.O=CO
Barrier: 37.6 ± 0.6 kcal/mol
Reaction energy: 16.9 ± 0.6 kcal/mol

Reactant: NSC(=O)C(S)C(O)O
Product: NSC(=O)C(S)C=O.O
Barrier: 47.3 ± 0.6 kcal/mol
Reaction energy: 12.8 ± 0.6 kcal/mol

Reactant: NSC(=O)C(S)C(O)O
Product: [NH2+]=[SH]1=C([O-])C(C(O)O)S1
Barrier: 47.4 ± 0.6 kcal/mol
Reaction energy: 38.3 ± 0.6 kcal/mol

Reactant: NSC(=O)C(S)C(O)O
Product: NS/C(=C/S)OC(O)O
Barrier: 52.2 ± 0.7 kcal/mol
Reaction energy: 18.9 ± 0.6 kcal/mol

Reactant: NSC(=O)C(S)C(O)O
Product: NS.O=C1O[C@H](O)[C@H]1S
Barrier: 63.7 ± 0.7 kcal/mol
Reaction energy: 25.1 ± 0.6 kcal/mol

Reactant: NSC(=O)C(S)C(O)O
Product: NS/C(O)=C(/S)C(O)O
Barrier: 68.3 ± 0.6 kcal/mol
Reaction energy: 15.7 ± 0.6 kcal/mol

Reactant: NSC(=O)C(S)C(O)O
Product: NSC=O.OC(O)C=S
Barrier: 105.1 ± 0.7 kcal/mol
Reaction energy: 30.9 ± 0.7 kcal/mol

Reactant: BC/C=C(/F)C=N
Product: BC(F)(C=C)C=N
Barrier: 6.5 ± 0.5 kcal/mol
Reaction energy: 4.5 ± 0.5 kcal/mol

Reactant: BC/C=C(/F)C=N
Product: BN/C=C(/F)C=C
Barrier: 30.1 ± 0.5 kcal/mol
Reaction energy: -31.7 ± 0.5 kcal/mol

Reactant: BC/C=C(/F)C=N
Product: B/C=C\C(F)=C/N
Barrier: 40.0 ± 0.5 kcal/mol
Reaction energy: 0.9 ± 0.5 kcal/mol

Reactant: BC/C=C(/F)C=N
Product: FC1=C[NH2+][BH-]2CC21
Barrier: 51.6 ± 0.5 kcal/mol
Reaction energy: -16.6 ± 0.5 kcal/mol

Reactant: FCC1NNCO1
Product: FC1COCNN1
Barrier: 64.7 ± 0.5 kcal/mol
Reaction energy: -0.8 ± 0.5 kcal/mol

Reactant: FCC1NNCO1
Product: OCNN/C=C\F
Barrier: 66.8 ± 0.5 kcal/mol
Reaction energy: 13.5 ± 0.5 kcal/mol

Reactant: FCC1NNCO1
Product: C=C1NNCO1.F
Barrier: 70.8 ± 0.5 kcal/mol
Reaction energy: 7.3 ± 0.5 kcal/mol

Reactant: FCC1NNCO1
Product: OCN/N=C/CF
Barrier: 73.5 ± 0.5 kcal/mol
Reaction energy: 1.5 ± 0.5 kcal/mol

Reactant: FCC1NNCO1
Product: NNCO/C=C/F
Barrier: 76.1 ± 0.5 kcal/mol
Reaction energy: 20.0 ± 0.5 kcal/mol

Reactant: C=C(Br)[C@H]1OC[C@@H]1CO
Product: C=C(Br)/C=C/CO.C=O
Barrier: 57.0 ± 2.1 kcal/mol
Reaction energy: 9.7 ± 0.6 kcal/mol

Reactant: C=C(Br)[C@H]1OC[C@@H]1CO
Product: C/C(Br)=C/OC/C=C\O
Barrier: 57.1 ± 0.6 kcal/mol
Reaction energy: -7.1 ± 0.6 kcal/mol

Reactant: C=C(Br)[C@H]1OC[C@@H]1CO
Product: C=C(Br)C=O.C=CCO
Barrier: 67.8 ± 0.6 kcal/mol
Reaction energy: 7.8 ± 0.6 kcal/mol

Reactant: C=C(Br)[C@H]1OC[C@@H]1CO
Product: C=C(Br)C1OCC1=C.O
Barrier: 74.7 ± 0.6 kcal/mol
Reaction energy: 15.3 ± 0.6 kcal/mol

Reactant: C=C(Br)[C@H]1OC[C@@H]1CO
Product: C[C@]1(Br)OC[C@H]2CO[C@@H]21
Barrier: 77.3 ± 0.6 kcal/mol
Reaction energy: 19.6 ± 0.6 kcal/mol

Reactant: C=C(Br)[C@H]1OC[C@@H]1CO
Product: C[C@@]1(Br)OC[C@H]2CO[C@@H]21
Barrier: 79.1 ± 0.6 kcal/mol
Reaction energy: 17.3 ± 0.7 kcal/mol

Reactant: O=C(F)C1=C(Cl)CCNS1
Product: N=CCC(Cl)C(=S)C(=O)F
Barrier: 64.0 ± 0.7 kcal/mol
Reaction energy: 8.8 ± 0.7 kcal/mol

Reactant: O=C(F)C1=C(Cl)CCNS1
Product: [O-]/C(F)=C1/S[NH2+]CC=C1Cl
Barrier: 65.7 ± 0.8 kcal/mol
Reaction energy: 41.0 ± 0.7 kcal/mol

Reactant: O=C(F)C1=C(Cl)CCNS1
Product: Cl.O=C(F)C1=C=CCNS1
Barrier: 80.6 ± 0.8 kcal/mol
Reaction energy: 44.6 ± 0.7 kcal/mol

Reactant: O=C(F)C1=C(Cl)CCNS1
Product: F.O=C=C1SNCC=C1Cl
Barrier: 81.8 ± 0.7 kcal/mol
Reaction energy: 26.6 ± 0.7 kcal/mol

Reactant: O=C(F)C1=C(Cl)CCNS1
Product: C=C(Cl)C(/[S+]=N\C)=C(\[O-])F
Barrier: 93.8 ± 0.8 kcal/mol
Reaction energy: 36.7 ± 0.7 kcal/mol

Reactant: NCC(F)SF.ONC/C=C\Br
Product: NC[CH-][S+](F)C(CNO)C(F)Br
Barrier: 54.5 ± 0.8 kcal/mol
Reaction energy: 0.6 ± 0.8 kcal/mol

Reactant: S=[C-]/N=C1/C2O[S+]12
Product: O=CC(=S)N=C=S
Barrier: 22.4 ± 2.1 kcal/mol
Reaction energy: -32.9 ± 0.5 kcal/mol